Isomers, calculated energies in kJ/mol (gas phase, no zero-point energy; best shapes found; ±3 kJ/mol)

O=C=N/C=C\N=C=O < O=C=C/N=C/N=C=O < O=C=NC1C=NC1=O < O=C=N[C@@H]1[C@H]2C(=O)N12 < O=C=NN1C=CC1=O < N#COC(=O)C1C=N1 < O=C=N[C]C1NC1=O
0, 102, 109, 208, 235, 251, 367

C[C@@H]1OC(=O)C[C@H]1SC#N < N#CSC1CCOC(=O)C1 < O=C(O)C/C=C\CN=C=S < C=CC(CC(=O)O)SC#N < O=C(O)C[C@@H]1C[C@@H]1N=C=S < N#CSC1C=C(O)OCC1 < C[C@@H]1OC(O)=C[C@H]1SC#N
0, 23, 33, 39, 49, 82, 83

C=CC(N=C=S)OC(F)(F)F < FC(F)(F)O/C=C/CN=C=S < C=CC(OC(F)(F)F)SC#N < FC(F)(F)O[C@@H]1C[C@H]1N=C=S
0, 2, 28, 31

C/C=C(\O)c1ccc(Cl)cc1 < C=CC(O)c1ccc(Cl)cc1 < C=C/C(O)=C1/C=CC(Cl)=CC1 < C=C[C@]1(O)[C@@H]2C=C(Cl)C=C[C@@H]21
0, 35, 127, 178